Calculated relative energies of isomers, kJ/mol (electronic energies, gas phase; best shapes found; ±3 kJ/mol)

C=C1C(CO)SCN1C < C/C(=C/CO)N(C)C=S < CN1CS[C@H]2COC[C@@H]21 < C=C(C(=S)CO)N(C)C
0, 8, 37, 64